Computed reactions and their energies (gas phase, no zero-point energy; reactants and products apart; closed-shell steps only; machine-learned potential, ±0.6 kcal/mol)

**C=C=NCC.OC1(P)CCS1**
→ C=C1SC(O)(P)CCN1CC: energy change -38.2 kcal/mol

**C=C(N)N(C)CN**
→ C/N=C(/C)N.C=N: energy change 10.8 kcal/mol
→ C/N=C(\C)N.C=N: energy change 12.1 kcal/mol
→ CC(=N)N(C)CN: energy change -9.3 kcal/mol
→ C=C(N)NC.C=N: energy change 19.7 kcal/mol

**OC[C@H]1C[C@@H](O)CN1**
→ C=C1CC(O)CN1.O: energy change 7.0 kcal/mol
→ CC(CO)NCC=O: energy change 8.9 kcal/mol
→ CNC(CO)CC=O: energy change 9.7 kcal/mol
→ OC[C@H]1CC[C@@H](O)N1: energy change -5.8 kcal/mol
→ C=O.OC1CCNC1: energy change 22.2 kcal/mol
→ OC[C@@H]1NCC[C@@H]1O: energy change 1.0 kcal/mol